Calculated reactions, lowest barriers found (gas phase, no zero-point energy; products apart; closed-shell steps only; ±0.4 kcal/mol)

C=CC(C)(SCC)/C(C)=C/C

| product | barrier (kcal/mol) | reaction energy (kcal/mol) | kind |
|---|---|---|---|
| C=C/C(C)=C(/C)CC.CC=S | 38.2 | 17.1 |  |

SC[Si]1(Cl)CO1

| product | barrier (kcal/mol) | reaction energy (kcal/mol) | kind |
|---|---|---|---|
| OC[Si]1(Cl)CS1 | 33.2 | -4.4 |  |
| CO[Si]1(Cl)CS1 | 36.6 | -29.7 |  |
| S[Si]1(Cl)COC1 | 60.2 | 1.1 |  |
| OC/[Si](Cl)=C\S | 64.9 | 37.8 |  |

BN/C(=C/N)OCCPN

| product | barrier (kcal/mol) | reaction energy (kcal/mol) | kind |
|---|---|---|---|
| B/N=C(\CN)OCCPN | 70.0 | -1.2 | [1,3] hydrogen shift |

C=C=C(F)CO/C(C)=C/C

| product | barrier (kcal/mol) | reaction energy (kcal/mol) | kind |
|---|---|---|---|
| C=C(F)C(=C)C(C)C(C)=O | 25.9 | -41.3 | [3,3] sigmatropic shift |